[R]C=CC#N with hydrazine (addition): computed barriers against R (gas phase, no zero-point energy; relative to separate molecules; closed-shell steps only; lowest routes found; ±0.6 kcal/mol)

R = difluoromethyl: N#C/C=C\C(F)F.NN → N=C(/C=C\C(F)F)NN

barrier, kcal/mol
N#C/C=C\C#N.NN → N#C/C=C\C(=N)NN: 43.8
N#C/C=C\C(F)F.NN → N=C(/C=C\C(F)F)NN: 49.1
N#C/C=C\N.NN → N=C(/C=C\N)NN: 49.8
C=CC#N.NN → C=CC(=N)NN: 52.2
CC#C/C=C\C#N.NN → CC#C/C=C\C(=N)NN: 52.6
N#C/C=C\CO.NN → N=C(/C=C\CO)NN: 53.7
N#C/C=C\Cl.NN → N=C(/C=C\Cl)NN: 54.3
N#C/C=C\C1CC1.NN → N=C(/C=C\C1CC1)NN: 59.3